Calculated reactions, lowest barriers found (gas phase, electronic energies; products in contact; closed-shell steps only; machine-learned potential, ±0.7 kcal/mol)

reactant: COC[S+]=C=NCS
product: C=O.C[S+]=C=NCS
barrier: 59.2 kcal/mol
reaction energy: +0.9 kcal/mol

* * *

reactant: CC=C=C(F)/C(C=O)=C/C
product: C=C/C(=C\O)C(F)=C=CC
barrier: 31.8 kcal/mol
reaction energy: +6.3 kcal/mol

reactant: CC=C=C(F)/C(C=O)=C/C
product: CC#C/C(F)=C(/C=O)CC
barrier: 44.5 kcal/mol
reaction energy: -6.5 kcal/mol

reactant: CC=C=C(F)/C(C=O)=C/C
product: C=CC1(C=O)C(F)=C1CC
barrier: 59.1 kcal/mol
reaction energy: +21.3 kcal/mol

reactant: CC=C=C(F)/C(C=O)=C/C
product: CC=C=C(F)C1=COCC1
barrier: 66.3 kcal/mol
reaction energy: -1.0 kcal/mol